Lowest calculated barriers found (gas phase, electronic energies; relative to separate molecules; products apart, ions in contact; closed-shell steps only; machine-learned potential)

reaction, reaction energy, barrier (kcal/mol)
CC1(O)OCN1F -> C=NF.CC(=O)O | -16 ± 1 | 35 ± 1
CC1(O)OCN1F -> C/C(O)=N/F.C=O | -1 ± 1 | 37 ± 1
CC1(O)OCN1F -> C/C(O)=N\F.C=O | 4 ± 1 | 39 ± 1
CC1(O)OCN1F -> CC(=O)N(F)CO | -17 ± 1 | 45 ± 1
CC1(O)OCN1F -> CN1COC1=O.F | -51 ± 1 | 52 ± 1
CC[C@@H]1P[C@H](C)C(=O)S1 -> C/C=C/PC(C)C(O)=S | 22 ± 1 | 64 ± 1
CC[C@@H]1P[C@H](C)C(=O)S1 -> C/C=C/PC(C)C(=O)S | 21 ± 1 | 65 ± 1
CC[C@@H]1P[C@H](C)C(=O)S1 -> CC/C=P\C(C)C(=O)S | 23 ± 1 | 70 ± 1
CC[C@@H]1P[C@H](C)C(=O)S1 -> CCC(=S)PC(C)C=O | 29 ± 1 | 77 ± 1
CC[C@@H]1P[C@H](C)C(=O)S1 -> CC[C@H]1S[C@]2(O)[C@@H](C)P12 | 29 ± 1 | 78 ± 1
C=NS/N=C1\CCCO1 -> C#N.[S-]/[NH+]=C1\CCCO1 | 9 ± 1 | 41 ± 1
C/N=C/SC1COC1 -> C1=COC1.CNC=S | 17 ± 1 | 52 ± 1
C/N=C/SC1COC1 -> SC1COC1.[C-]#[N+]C | 24 ± 1 | 64 ± 1
C/N=C/SC1COC1 -> CN1C[C@@H]2CO[C@H]1S2 | -22 ± 1 | 67 ± 1
C/N=C/SC1COC1 -> C=CS/C=N/C.C=O | 10 ± 1 | 71 ± 1
C/N=C/SC1COC1 -> C/N=C/S[C-]1C[OH+]C1 | 79 ± 1 | 84 ± 1
C/N=C/SC1COC1 -> C=C(CO)S/C=N/C | -10 ± 1 | 86 ± 1
CCOC[C@@]1(OC)C[C@H]1C -> C/C=C/C(COCC)OC | -6 ± 1 | 70 ± 1
CCOC[C@@]1(OC)C[C@H]1C -> CCO/C=C(\OC)C(C)C | -8 ± 1 | 70 ± 1
CCOC[C@@]1(OC)C[C@H]1C -> CCO/C=C1\CC1C.CO | 24 ± 1 | 80 ± 1
CCOC[C@@]1(OC)C[C@H]1C -> CC=O.CO[C@]1(C)C[C@H]1C | 3 ± 1 | 83 ± 1
CCOC[C@@]1(OC)C[C@H]1C -> CCOCC1=C(C)C1.CO | 40 ± 1 | 85 ± 1
CSN/C=C1/CCCB1C -> C=S.CB1CCCC1C=N | 21 ± 1 | 44 ± 1
CSN/C=C1/CCCB1C -> CS/N=C/C1CCCB1C | 1 ± 1 | 49 ± 1
C=C(F)NN.N=C=NCN -> NC/N=C1\CC(F)(NN)N1 | -20 ± 1 | 28 ± 1
C=C(F)NN.N=C=NCN -> CC(F)(NN)C(=N)/N=C/N | -36 ± 1 | 45 ± 1
C=C(F)NN.N=C=NCN -> C=C(F)N=[NH2+].N=C[N-]CN | 48 ± 2 | 60 ± 1
C/C=C(/CNON)[SiH2]OCl -> C/C=C(/CNON)O[SiH2]Cl | -68 ± 1 | 39 ± 1
C/C=C(/CNON)[SiH2]OCl -> C/C=C(/CNON)[SiH](O)Cl | -87 ± 1 | 40 ± 1
C=C(O)OCF.CN1C(=O)N1C -> CN1N(C)C1(O)CC(=O)OCF | -40 ± 1 | 10 ± 1
C=C(O)OCF.CN1C(=O)N1C -> C=C(OCF)OC(=O)N(C)NC | -40 ± 1 | 21 ± 1
C=C(O)OCF.CN1C(=O)N1C -> C=C=O.CNN(C)C(=O)OCF | -36 ± 1 | 26 ± 1
N[C@@]12C[C@@H]1CC2=O -> C=CCC(N)=C=O | 4 ± 1 | 24 ± 1
N[C@@]12C[C@@H]1CC2=O -> CC1CC(=O)C1=N | -9 ± 1 | 64 ± 2
N[C@@]12C[C@@H]1CC2=O -> NC1=CCCC1=O | -35 ± 1 | 73 ± 1
N[C@@]12C[C@@H]1CC2=O -> N[C@@]12C[C@@H]1C=C2O | 28 ± 1 | 76 ± 1
C=C1BC(=C)C(N)C1 -> C=C1[BH2-]C(=C)C(=[NH2+])C1 | 25 ± 1 | 39 ± 1
C=C1BC(=C)C(N)C1 -> C=C(C)BC(=C)C=N | 9 ± 1 | 60 ± 1
C=C1BC(=C)C(N)C1 -> C=C1BC(=C)C=C1.N | 8 ± 1 | 63 ± 1
C=C1BC(=C)C(N)C1 -> C=CBC(=C)CC=N | 12 ± 1 | 73 ± 2
C=C(NC(C)N)C(C)=C=S -> CC(=N)C(C)=C=S.CC=N | 11 ± 1 | 44 ± 1
C=C(NC(C)N)C(C)=C=S -> C=C([N-]C(C)[NH3+])C(C)=C=S | 42 ± 1 | 48 ± 1
C=C(NC(C)N)C(C)=C=S -> C=CN.CC(=N)C(C)=C=S | 14 ± 1 | 52 ± 1
C=C(NC(C)N)C(C)=C=S -> C/C(NC(C)N)=C1\CC1=S | 12 ± 1 | 59 ± 1